Isomers, calculated energies in eV (electronic energies, gas phase; best shapes found; machine-learned potential)

isomer,energy
C=NCC(/C=C\O)/C(C)=C\C,0.00
C/C=C(/C)[C@@H]1CN(C)[C@H]1C=O,0.17 ± 0.03
C/C=C(/C)C1CN(C)/C1=C/O,0.46 ± 0.03

---

isomer,energy
C=C=CC(=O)C(C)(C)NS,0.00
C=C/C=C(/[O-])C(C)(C)[NH+]=S,0.40 ± 0.09
C=C1C=C([O-])C(C)(C)N[SH+]1,0.81 ± 0.03

---

isomer,energy
O=C1C(F)=N[C@@H]2[C]N[C@H]1C2,0.00
C=C1C=NC(F)=C([O-])C=[NH+]1,0.39 ± 0.09
N=C1C=[N+]=C(F)C([O-])=CC1,0.80 ± 0.09
O=C1C(F)=NC=C2CC1N2,0.98 ± 0.03
O=C1[C@@H](F)N=CC2=C[C@H]1N2,1.19 ± 0.03